Computed reactions, easiest found (gas phase, no zero-point energy; reactants and products apart; from a machine-learned potential)

reaction, barrier, reaction energy (kJ/mol)
C=C/C=C1/CN1 -> C/C=C\C1=NC1 | 132 ± 2 | -26 ± 2
C=C/C=C1/CN1 -> C=C1C=CCN1 | 153 ± 9 | -155 ± 2
C=C/C=C1/CN1 -> C1=CC2(C1)CN2 | 203 ± 2 | 15 ± 2
C=C/C=C1/CN1 -> C=C/C=C\N=C | 268 ± 2 | -86 ± 2
CC1(Cl)CS1.CC1=C(S)C1C -> CC1[C-]2[SH+]SC(C)(Cl)CC21C | 199 ± 3 | -23 ± 3
C=C(CN)C/C(O)=N/C -> C=C(C)CN.CN=C=O | 163 ± 3 | 13 ± 3
C=C(CN)C/C(O)=N/C -> CNC1(O)CC(=CN)C1 | 242 ± 3 | 54 ± 3
C=C(CN)C/C(O)=N/C -> C=N[C@]1(O)C[C@@]1(C)CN | 274 ± 3 | 67 ± 3
C=C(CN)C/C(O)=N/C -> C/N=C1/CC(CN)CO1 | 318 ± 3 | -37 ± 3